Easiest reactions found, calculated (gas phase, electronic energies; products apart; from a machine-learned potential)

CCC(=S)CSCC[SiH3]
- C=C(S)CC.[SiH3]CC=S: ΔE 101 ± 3 kJ/mol, barrier 165 ± 3 kJ/mol
- C=C.CCC(=S)CS[SiH3]: ΔE 58 ± 3 kJ/mol, barrier 231 ± 3 kJ/mol
- C/C=C(/S)CSCC[SiH3]: ΔE 11 ± 3 kJ/mol, barrier 249 ± 3 kJ/mol
- C=C.[SiH3]CCSCC=S: ΔE 129 ± 3 kJ/mol, barrier 309 ± 9 kJ/mol
- CCC(=S)C([SiH3])CSC: ΔE 1 ± 3 kJ/mol, barrier 378 ± 3 kJ/mol

---

O=CC(CS)SCBr
- C=S.O/C=C\SCBr: ΔE 129 ± 2 kJ/mol, barrier 190 ± 2 kJ/mol
- O/C=C\CS.S=CBr: ΔE 117 ± 2 kJ/mol, barrier 205 ± 3 kJ/mol
- O[C@@H]1SC[C@H]1SCBr: ΔE 19 ± 2 kJ/mol, barrier 208 ± 2 kJ/mol
- C=C(C=O)SCBr.S: ΔE 72 ± 2 kJ/mol, barrier 270 ± 2 kJ/mol
- O/C=C(/CS)SCBr: ΔE 17 ± 2 kJ/mol, barrier 292 ± 2 kJ/mol
- CS[S+](/C=C\[O-])CBr: ΔE 122 ± 2 kJ/mol, barrier 365 ± 2 kJ/mol
- O=CCC(S)SCBr: ΔE 9 ± 2 kJ/mol, barrier 394 ± 2 kJ/mol

---

NC1CS/C(=N\F)N1
- F/N=C1/N=CCS1.N: ΔE 62 ± 2 kJ/mol, barrier 210 ± 2 kJ/mol
- N=CCS/C(N)=N\F: ΔE 52 ± 2 kJ/mol, barrier 237 ± 2 kJ/mol
- NC(CS)N=C=NF: ΔE 151 ± 2 kJ/mol, barrier 326 ± 2 kJ/mol

---

OC1(Br)CCC1
- Br.O=C1CCC1: ΔE 39 ± 2 kJ/mol, barrier 124 ± 2 kJ/mol
- CCCC(=O)Br: ΔE -86 ± 2 kJ/mol, barrier 312 ± 2 kJ/mol
- BrC1=CCC1.O: ΔE 88 ± 2 kJ/mol, barrier 335 ± 2 kJ/mol